[3+2] cycloaddition: 6 computed examples (gas phase, no zero-point energy; relative to separate molecules; from a machine-learned potential, ±0.7 kcal/mol)

(reaction energy; kcal/mol)
O=C/C=C\[SiH3].O=[O+][O-] → O=C[C@@H]1OOO[C@@H]1[SiH3]: -48.0
C=[N+](C)[O-].NC/C=C/C=O → CN1C[C@@H](C=O)[C@H](CN)O1: -29.7
N#Cc1ccc(CN)cc1.O=[O+][O-] → N#CC1=C[C@@H]2OOO[C@]2(CN)C=C1: -23.6
C=[N+]=[N-].O=C/C=C/CCO → O=C[C@@H]1CN=N[C@H]1CCO: -34.6
CC(=O)/C=C\C=O.[N-]=[N+]=N → CC(=O)/C=C\C1NN=NO1: +3.8
O=C/C=C/c1cccs1.O=[O+][O-] → C(=C\C1OOOO1)/c1cccs1: +10.9